Easiest reactions found, calculated (gas phase, no zero-point energy; reactants and products apart; ±0.03 eV)

Start: C=[O+][O-].CSC(=O)CCCl

| product | barrier (eV) | reaction energy (eV) |
|---|---|---|
| CSC1(CCCl)OCOO1 | -0.05 | -1.83 |
| C=O.CS(=O)C(=O)CCCl | 0.32 | -2.89 |
| CS/C(=C/CCl)OCOO | 0.35 | -1.13 |


Start: C=[O+][O-].CSC(=O)CC1CO1

| product | barrier (eV) | reaction energy (eV) |
|---|---|---|
| CSCOOC(=O)CC1CO1 | 0.01 | -2.30 |
| CS[C@@]1(C[C@@H]2CO2)OCOO1 | 0.02 | -1.78 |
| C=O.CS(=O)C(=O)CC1CO1 | 0.34 | -2.90 |
| CSC(=O)[C@@H](COO)[C@@H]1CO1 | 0.83 | -2.25 |


Start: C=[O+][O-].CSC(=O)CC(=O)O

| product | barrier (eV) | reaction energy (eV) |
|---|---|---|
| CSCOOC(=O)CC(=O)O | -0.02 | -2.33 |
| CSC1(CC(=O)O)OCOO1 | 0.00 | -1.79 |
| CSC(=O)CC1(O)OCOO1 | 0.05 | -1.83 |
| C=O.CSC(=O)CC(=O)OO | 0.45 | -1.27 |
| CSC1(CC(=O)O)COOO1 | 1.08 | 0.41 |


Start: CSC(=O)CC(F)(F)F.O=CO

| product | barrier (eV) | reaction energy (eV) |
|---|---|---|
| CSC(O)(CC(F)(F)F)OC=O | 0.73 | 0.14 |
| CS.O=C(O)C(=O)CC(F)(F)F | 3.06 | 0.39 |


Start: CSC(=O)CNC(C)=O.O=CO

| product | barrier (eV) | reaction energy (eV) |
|---|---|---|
| CSC(O)(CNC(C)=O)OC=O | 0.63 | 0.08 |
| CSC(=O)CNC(C)(O)OC=O | 1.11 | 0.19 |
| C=C(NCC(=O)SC)OC(O)O | 1.86 | 1.16 |
| CNC(C)=O.CSC(=O)OC=O | 3.50 | 0.31 |


Start: CSC(=O)CO.O=CO

| product | barrier (eV) | reaction energy (eV) |
|---|---|---|
| CSC(O)(CO)OC=O | 0.64 | 0.16 |
| CSC(=O)COC=O.O | 2.03 | -0.01 |
| COC=O.OCC(O)=S | 3.28 | 0.69 |


Start: CSC(=O)CS.O=CO

| product | barrier (eV) | reaction energy (eV) |
|---|---|---|
| CSC(O)(CS)OC=O | 0.75 | 0.11 |
| CSC(=O)CSC=O.O | 1.71 | 0.14 |
| CSC=O.O=C(O)CS | 2.09 | 0.06 |
| CS.O=C(O)C(=O)CS | 2.96 | 0.37 |


Start: CSC(=O)CC(=O)O.O=CO

| product | barrier (eV) | reaction energy (eV) |
|---|---|---|
| CSC(O)(CC(=O)O)OC=O | 0.80 | 0.13 |
| CSC(=O)CC(=O)OC(O)O | 1.83 | 0.03 |
| CSC(O)(CC(=O)O)O[C]O | 2.22 | 2.01 |


Start: CSC(=O)CC(C)=O.O=CO

| product | barrier (eV) | reaction energy (eV) |
|---|---|---|
| CSC(=O)CC(C)(O)OC=O | 0.42 | -0.41 |
| C=C(CC(=O)SC)OC(O)O | 1.79 | 0.48 |


Start: CSC(=O)COC(F)(F)F.O=CO

| product | barrier (eV) | reaction energy (eV) |
|---|---|---|
| CSC(O)(COC(F)(F)F)OC=O | 0.73 | 0.12 |


Start: CSC(=O)COC(C)=O.O=CO

| product | barrier (eV) | reaction energy (eV) |
|---|---|---|
| CSC(=O)COC(C)(O)OC=O | 0.62 | 0.15 |


Start: C=CCCC(=O)SC.O=CO

| product | barrier (eV) | reaction energy (eV) |
|---|---|---|
| C=CCCC(O)(OC=O)SC | 0.76 | 0.11 |
| CSC(=O)CCCCOC=O | 1.72 | -0.67 |
| CSC(=O)C/C=C\CC(O)O | 1.77 | -0.22 |
| CSC(=O)CCC(C)OC=O | 2.12 | -0.83 |